Computed reactant, transition state and product (gas phase, electronic energies; ±0.03 eV)

OC1CNCP1OCS → C1OC2CNCP2O1.S (loss of hydrogen sulfide)

Reactant (Å):
O -0.35 0.89 -1.89
C 0.53 -0.06 -1.34
C 1.77 0.53 -0.66
N 2.40 -0.54 0.11
C 1.35 -1.22 0.87
P -0.26 -1.16 -0.06
O -0.99 0.03 0.85
C -2.40 0.08 0.89
S -3.07 1.56 0.09
H -0.86 1.29 -1.18
H 0.85 -0.70 -2.17
H 2.47 0.95 -1.38
H 1.46 1.32 0.02
H 2.83 -1.19 -0.53
H 1.18 -0.69 1.81
H 1.66 -2.24 1.11
H -2.71 0.07 1.93
H -2.84 -0.77 0.37
H -2.71 2.41 1.06

Transition state (Å), 2.55 eV above it:
O -0.97 0.41 -1.45
C 0.19 -0.28 -1.16
C 1.32 0.51 -0.48
N 2.19 -0.41 0.24
C 1.35 -1.31 1.03
P -0.19 -1.69 0.07
O -1.24 -0.63 0.95
C -2.26 -0.17 0.34
S -1.64 2.79 0.06
H -1.04 1.34 -0.96
H 0.57 -0.77 -2.07
H 1.90 1.08 -1.21
H 0.88 1.22 0.23
H 2.75 -0.95 -0.42
H 1.04 -0.81 1.95
H 1.89 -2.21 1.29
H -2.76 0.68 0.80
H -2.69 -0.71 -0.49
H -0.98 2.48 1.18

Product (Å), at 0.18 eV:
O -1.05 0.39 -0.73
C -0.00 -0.45 -1.24
C 1.34 0.26 -1.05
N 2.04 -0.27 0.13
C 1.06 -0.84 1.05
P -0.03 -1.89 -0.05
O -1.58 -1.55 0.39
C -2.11 -0.41 -0.28
S -0.85 3.07 1.49
H -0.78 2.11 0.56
H -0.22 -0.72 -2.27
H 1.98 0.14 -1.93
H 1.14 1.32 -0.92
H 2.70 -0.98 -0.14
H 0.47 -0.06 1.53
H 1.56 -1.43 1.81
H -2.70 0.18 0.42
H -2.71 -0.76 -1.12
H 0.06 2.46 2.26

Bond lengths, start to saddle to product (Å; atoms in order): O1–H10 0.97, 1.05, 2.16; C8–S9 1.81, 3.04, 4.10; O1–C8 3.55, 2.28, 1.40; S9–H10 2.56, 1.88, 1.34


C=NC(C=O)N=C=S → N#CSC/N=C/C=O ([3,3] sigmatropic shift)

Reactant (Å):
C -1.74 0.79 -0.68
N -0.90 -0.11 -0.35
C 0.32 0.36 0.26
C 0.36 -0.22 1.68
O 0.16 0.46 2.65
N 1.46 -0.12 -0.46
C 1.68 -1.03 -1.21
S 2.12 -2.16 -2.21
H -1.55 1.85 -0.53
H -2.68 0.49 -1.13
H 0.38 1.45 0.34
H 0.58 -1.29 1.74

Transition state (Å), 1.06 eV above it:
C -0.90 -0.73 -1.28
N -0.66 -0.76 0.02
C -0.24 0.40 0.55
C -0.11 0.43 2.04
O -0.32 1.43 2.68
N 1.67 0.49 0.18
C 1.73 -0.04 -0.89
S 1.35 -0.84 -2.22
H -1.25 -1.64 -1.74
H -1.07 0.20 -1.81
H -0.45 1.36 0.07
H 0.17 -0.53 2.50

Product (Å), at -0.02 eV:
C -0.39 -0.60 -1.40
N -0.54 -0.79 0.02
C -0.61 0.27 0.72
C -0.75 0.13 2.19
O -0.90 1.08 2.92
N 2.63 1.04 -0.54
C 2.10 0.18 -1.11
S 1.29 -1.07 -1.92
H -1.03 -1.30 -1.94
H -0.58 0.42 -1.74
H -0.57 1.29 0.32
H -0.73 -0.91 2.56

Changing bonds at start, saddle and product (Å; atoms numbered as listed): C3–N6 1.43, 1.96, 3.56; C1–S8 5.09, 2.44, 1.82